Calculated reactions, lowest barriers found (gas phase, electronic energies; products apart; closed-shell steps only)

Start: N#CC(=S)Cc1ccc(Cl)cc1

| product | barrier (kcal/mol) | reaction energy (kcal/mol) |
|---|---|---|
| N=C=C1Cc2ccc(Cl)cc2S1 | 78.0 ± 0.8 | +6.3 ± 0.9 |
| N=C1S/C1=C/c1ccc(Cl)cc1 | 87.5 ± 2.2 | +19.4 ± 0.8 |

Start: N#C[C@@H]1C[C@]1(N)C=S

| product | barrier (kcal/mol) | reaction energy (kcal/mol) |
|---|---|---|
| CC(C#N)C(N)=C=S | 45.7 ± 2.1 | +0.4 ± 0.6 |
| N=C=CCC(N)=C=S | 60.5 ± 0.6 | +26.2 ± 0.6 |

Start: C=C(C)CC(=S)c1ccco1

| product | barrier (kcal/mol) | reaction energy (kcal/mol) |
|---|---|---|
| CC1=CC(=S)C2(CC=CO2)C1 | 72.3 ± 0.8 | -3.7 ± 0.8 |
| C=C1CC(=S)[C@@H]2C=C[C@@H](C1)O2 | 96.1 ± 0.8 | +60.6 ± 0.8 |

Start: CC(=O)NC(C)=S

| product | barrier (kcal/mol) | reaction energy (kcal/mol) |
|---|---|---|
| CC(=O)/N=C(\C)S | 37.3 ± 0.5 | +12.4 ± 0.5 |
| C=C([S-])/[NH+]=C(/C)O | 38.8 ± 0.5 | +36.7 ± 0.5 |
| CC(=S)/N=C(\C)O | 42.6 ± 0.5 | +13.0 ± 0.5 |
| C=C=O.CC(=N)S | 66.4 ± 0.5 | +43.4 ± 0.5 |
| C=C(O)NC(C)=S | 69.4 ± 0.5 | +22.6 ± 0.5 |
| C.CC(=S)N=C=O | 88.5 ± 0.5 | +19.5 ± 0.5 |
| C.CC(=O)N=C=S | 93.7 ± 0.5 | +16.8 ± 0.5 |

Start: F[C@@]12SN1C[C@@H]2Br

| product | barrier (kcal/mol) | reaction energy (kcal/mol) |
|---|---|---|
| FC1=S=NCC1Br | 32.3 ± 2.1 | +0.9 ± 0.5 |
| FC1=[N+]([S-])CC1Br | 34.1 ± 0.5 | -1.9 ± 0.5 |
| FC1=NCC(Br)S1 | 50.1 ± 2.1 | -43.5 ± 0.5 |
| F[C@@]1(S)N=C[C@@H]1Br | 55.5 ± 2.1 | -14.1 ± 0.5 |

Start: OCCCC#CCC(O)CS

| product | barrier (kcal/mol) | reaction energy (kcal/mol) |
|---|---|---|
| C=C=CCCCO.O=CCS | 48.9 ± 0.8 | +19.2 ± 0.8 |
| OC(CS)C/C=C1\CCCO1 | 59.0 ± 0.8 | -25.0 ± 0.8 |
| O.OCCCC#C/C=C/CS | 68.7 ± 0.8 | +13.8 ± 0.8 |
| O.OCCCC#CC/C=C/S | 70.9 ± 0.8 | +15.1 ± 0.8 |
| OC(CS)CC1=CCCCO1 | 74.7 ± 0.8 | -29.9 ± 0.8 |
| CC#CCCCO.O=CCS | 92.0 ± 0.8 | +15.4 ± 0.8 |
| CS.O=CCC#CCCCO | 97.6 ± 0.8 | +17.5 ± 0.8 |